Computed reactions and their energies (gas phase, no zero-point energy; products apart; closed-shell steps only; machine-learned potential, ±0.7 kcal/mol)

reactant: C=C1[C@H](NC)C[C@H]1[C@H](C)Br
product: C=N.CC1=CC[C@H]1[C@H](C)Br
reaction energy: 16.6 kcal/mol

reactant: C=C1[C@H](NC)C[C@H]1[C@H](C)Br
product: C=C1C=C[C@H]1[C@H](C)Br.CN
reaction energy: 22.0 kcal/mol

reactant: C=C1[C@H](NC)C[C@H]1[C@H](C)Br
product: C=C[C@@H](C/C=N/C)[C@H](C)Br
reaction energy: -9.1 kcal/mol

reactant: C=C1[C@H](NC)C[C@H]1[C@H](C)Br
product: C#C[C@@H](CC[C@H](C)Br)NC
reaction energy: 9.6 kcal/mol

---

reactant: C=CC(C)(Br)/C(Cl)=C\C
product: Br.C=C/C(C)=C(/Cl)C=C
reaction energy: 10.6 kcal/mol

reactant: C=CC(C)(Br)/C(Cl)=C\C
product: C/C=C(Cl)\C(C)=C\CBr
reaction energy: -6.9 kcal/mol

reactant: C=CC(C)(Br)/C(Cl)=C\C
product: C=C[C@]1(Cl)[C@H](C)[C@]1(C)Br
reaction energy: 5.3 kcal/mol

reactant: C=CC(C)(Br)/C(Cl)=C\C
product: C=C[C@]1(Cl)[C@H](C)[C@@]1(C)Br
reaction energy: 7.3 kcal/mol

reactant: C=CC(C)(Br)/C(Cl)=C\C
product: CC1=C(Cl)[C@H](C)C[C@@H]1Br
reaction energy: -28.7 kcal/mol

reactant: C=CC(C)(Br)/C(Cl)=C\C
product: C#C.CC/C(Cl)=C(/C)Br
reaction energy: 34.1 kcal/mol

---

reactant: COC(O)(CNO)C(C)=N
product: C=NO.CO/C(O)=C(\C)N
reaction energy: 19.8 kcal/mol

reactant: COC(O)(CNO)C(C)=N
product: CC(=N)C(=O)CNO.CO
reaction energy: 13.7 kcal/mol

reactant: COC(O)(CNO)C(C)=N
product: C/C(N)=C(\O)CNO.C=O
reaction energy: 23.2 kcal/mol

reactant: COC(O)(CNO)C(C)=N
product: CO[C@]1(O)CN(O)[C@@]1(C)N
reaction energy: 4.3 kcal/mol

reactant: COC(O)(CNO)C(C)=N
product: C/C(N)=C(/O)CNO.C=O
reaction energy: 20.1 kcal/mol

reactant: COC(O)(CNO)C(C)=N
product: COC(O)(C=N)C(C)=N.O
reaction energy: -24.4 kcal/mol

reactant: COC(O)(CNO)C(C)=N
product: CC(=N)/C(O)=C/NO.CO
reaction energy: 14.0 kcal/mol